Calculated reactions, lowest barriers found (electronic energies, gas phase; products apart; from a machine-learned potential)

CC(=N)Br

| product | barrier (kJ/mol) | reaction energy (kJ/mol) | kind |
|---|---|---|---|
| Br.CC#N | 151 ± 1 | 19 ± 2 | loss of hydrogen bromide |
| Br.C=C=N | 179 ± 1 | 136 ± 1 | loss of hydrogen bromide |
| CBr.[C-]#[NH+] | 403 ± 2 | 133 ± 1 | loss of bromomethane |
| C.N#CBr | 434 ± 2 | 86 ± 1 | loss of methane |

C=C(C)C(C)(C)C(=O)C(C)S

| product | barrier (kJ/mol) | reaction energy (kJ/mol) | kind |
|---|---|---|---|
| C=C(C)C(C)(C)[C@]1(O)S[C@H]1C | 151 ± 3 | 38 ± 3 |  |
| C=C(C)C(C)C.CC1SC1=O | 288 ± 3 | 109 ± 3 |  |
| C[C@H]1CS[C@@H](C)C(=O)C1(C)C | 290 ± 9 | -69 ± 3 |  |
| C=C(C)C(C)(C)/C(O)=C(\C)S | 299 ± 3 | 43 ± 3 | [1,3] hydrogen shift |
| C=C(C)C(C)(C)C=O.CC=S | 460 ± 3 | 116 ± 3 |  |